[R]C=C with ozone ([3+2] cycloaddition): computed barriers against R (gas phase, no zero-point energy; relative to separate molecules; lowest routes found)

R = 2-thienyl: C=Cc1cccs1.O=[O+][O-] → c1csc(C2COOO2)c1

| R | barrier (kcal/mol) | reaction energy (kcal/mol) |
|---|---|---|
| 2-thienyl | 2.2 ± 0.7 | -52.1 ± 0.7 |
| 4-methylphenyl | 2.2 ± 0.5 | -54.1 ± 0.5 |
| carbamoyl | 2.8 ± 0.7 | -56.4 ± 0.6 |
| aminomethyl | 2.9 ± 0.5 | -57.9 ± 0.5 |
| tert-butyl | 3.1 ± 0.4 | -57.3 ± 0.4 |
| methoxycarbonyl | 3.3 ± 0.4 | -51.1 ± 0.4 |
| oxiranyl | 3.8 ± 0.4 | -54.2 ± 0.5 |
| dihydroxyboryl | 4.2 ± 0.6 | -54.1 ± 0.7 |
| formyl | 4.4 ± 0.4 | -50.9 ± 0.3 |
| trifluoromethoxy | 4.6 ± 0.7 | -59.1 ± 0.8 |